Computed reactions, easiest found (gas phase, electronic energies; products apart; from a machine-learned potential)

product, barrier, reaction energy (kcal/mol)

**CCC(F)(NN)/C(Br)=C/O**
CCC(=[NH+]/[NH-])/C(Br)=C/O.F	36.2 ± 0.7	25.8 ± 0.7  (loss of hydrogen fluoride)
C/C=C(NN)/C(Br)=C/O.F	41.4 ± 0.7	17.9 ± 0.7  (loss of hydrogen fluoride)
CC/C(F)=C(\Br)CO.N=N	62.9 ± 0.7	31.3 ± 0.7
CC/C(F)=C(/Br)C(O)NN	69.0 ± 2.1	8.1 ± 0.7  ([1,3] shift of a group)
C=C.NN/C(F)=C(/Br)CO	69.6 ± 0.7	40.1 ± 0.7  (loss of ethylene)
CC.N/N=C(F)\C(Br)=C\O	110.6 ± 0.7	17.9 ± 0.7  (loss of ethane)
CC.N/N=C(F)/C(Br)=C/O	113.3 ± 0.7	13.2 ± 0.7  (loss of ethane)

**C/C=C(\Cl)N(CF)C(=O)S**
C/C=C(\Cl)N(CF)C(O)=S	31.0 ± 0.7	4.0 ± 0.7  ([1,3] hydrogen shift)
CC/C(Cl)=N/CF.O=C=S	32.5 ± 0.7	-7.9 ± 0.7
C/C=C(\Cl)NCF.O=C=S	40.7 ± 0.7	-2.3 ± 0.7
CC(C(=O)S)/C(Cl)=N/CF	53.9 ± 0.7	1.8 ± 0.7  ([1,3] shift of a group)
C[C@H]1SC(=O)N(CF)[C@@H]1Cl	62.0 ± 2.1	-22.9 ± 0.7

**CC1=C(CC=O)CCN1**
C=C1NCC[C@]12C[C@@H]2O	38.7 ± 0.6	17.5 ± 0.6
CC12NCC=C1CCO2	64.8 ± 0.6	7.7 ± 0.6
CC1=C(/C=C/O)CCN1	66.4 ± 0.6	3.8 ± 0.6  ([1,3] hydrogen shift)
C=[NH+][C-](C)C(=C)CC=O	73.7 ± 2.1	37.3 ± 0.6  (ring opening)